Ring closure (ring of 5), calculated (electronic energies, gas phase)

(barrier, reaction energy; kJ/mol)
- CC(F)(C=C=N)ON → CC1(F)C=C([NH-])[NH2+]O1: 83 ± 2, +46 ± 2
- CC1=C=CCCON1N → CC1=[C-]C2CCON1[NH2+]2: 125 ± 3, +119 ± 3
- C=C1C=NN=C1C(=C)CC → CCC1=C2N=NC=C2CC1: 147 ± 3, -41 ± 3
- [CH2+]/C=C\CO → C1=CC[OH+]C1: 49 ± 1, -66 ± 1